Computed reactant, transition state and product (gas phase, electronic energies; machine-learned potential, ±0.6 kcal/mol)

N=C1C=C(C2CC2)S1 → N=C=CC(=S)C1CC1 (ring opening)

15
reactant, positions in Å
N 3.218 0.595 1.684
C 2.234 0.293 0.961
C 0.768 0.373 0.957
C 0.566 -0.210 -0.248
C -0.603 -0.529 -1.057
C -1.733 0.481 -1.115
C -1.919 -0.787 -0.355
S 2.273 -0.519 -0.674
H 2.904 1.041 2.545
H 0.087 0.774 1.693
H -0.410 -1.091 -1.958
H -1.583 1.392 -0.555
H -2.240 0.594 -2.060
H -2.555 -1.550 -0.776
H -1.900 -0.742 0.724

15
transition state, 17.3 kcal/mol above the reactant
N 3.482 0.775 1.023
C 2.323 0.583 0.761
C 1.135 -0.111 0.549
C 0.188 0.818 0.142
C -1.164 0.521 -0.329
C -1.851 -0.744 0.141
C -1.361 -0.659 -1.262
S 0.830 2.383 0.225
H 4.285 0.206 0.814
H 1.039 -1.173 0.727
H -1.787 1.385 -0.499
H -2.912 -0.679 0.319
H -1.305 -1.365 0.837
H -2.084 -0.533 -2.053
H -0.472 -1.211 -1.527

15
product, 1.3 kcal/mol relative to the reactant
N 3.459 0.428 1.302
C 2.396 0.179 0.782
C 1.171 -0.105 0.356
C 0.233 0.953 0.029
C -1.130 0.545 -0.365
C -1.791 -0.659 0.274
C -1.362 -0.730 -1.151
S 0.638 2.543 0.087
H 4.272 0.598 0.721
H 0.914 -1.150 0.256
H -1.772 1.378 -0.602
H -2.845 -0.566 0.489
H -1.220 -1.203 1.010
H -2.118 -0.685 -1.920
H -0.498 -1.327 -1.399

Changing bonds at start, saddle and product (Å; atoms numbered as listed): C2–S8 1.83, 2.40, 3.03